Dissociation, calculated (electronic energies, gas phase; products in contact; closed-shell steps only; machine-learned potential)

(barrier, reaction energy; kcal/mol)
- C=C(Br)/C(C)=C(\N)OC → C=C=C(C)C(=[NH2+])OC.[Br-]: 18.8 ± 0.7, +13.8 ± 0.7
- CCN1C(C)=CCC1(C)ON → CC[N+]1=C(C)CC=C1C.N[O-]: 58.1 ± 2.1, +49.9 ± 2.2
- CC(Br)/C(=C\N)CP → C/C=C(\C=[NH2+])CP.[Br-]: 17.9 ± 0.6, +13.2 ± 0.6
- CC#CON(/C=N\N)CN → CC#C[O-].NC/N=C/N=[NH2+]: 5.8 ± 0.7, -4.4 ± 2.1
- C=CCC(N)(Cl)C(=C)N → C=CCC(=[NH2+])C(=C)N.[Cl-]: 16.4 ± 0.6, +4.6 ± 0.6
- CNON(C)/C(Cl)=C/SC → C/N=C(Cl)\C=[S+]\C.CN[O-]: 8.2 ± 2.1, +1.6 ± 2.1